Isomers, calculated energies in kcal/mol (gas phase, no zero-point energy; best shapes found; from a machine-learned potential)

| isomer | energy |
|---|---|
| S=C=NC1CCSS1 | 0.0 |
| S=C=NC1CCS1=S | 24.8 ± 0.6 |
| S=NC1CCSC1=S | 33.9 ± 2.1 |
| S=C1C2CCSSN12 | 40.2 ± 0.6 |

---

| isomer | energy |
|---|---|
| C[SH+]CC(=O)O | 0.0 |
| CSCC(O)=[OH+] | 0.4 ± 0.4 |
| C[SH+]C=C(O)O | 13.7 ± 0.4 |
| CSCC(=O)[OH2+] | 23.5 ± 0.4 |

---

| isomer | energy |
|---|---|
| C/C=C(/C=O)C(C)(C)F | 0.0 |
| CC[C@@H]1C(=O)C[C@@]1(C)F | 0.8 ± 0.6 |
| CCC(=C=O)C(C)(C)F | 2.3 ± 0.6 |

---

| isomer | energy |
|---|---|
| FC1=N[NH+]=CC1=[SiH-] | 0.0 |
| FC1=NNC2=C1[SiH2]2 | 14.4 ± 0.5 |
| FC1=NN=CC1=[SiH2] | 14.8 ± 0.5 |
| FC1=[N+]=N[C@@H]2[SiH-][C@H]12 | 23.6 ± 0.5 |
| FC1=NN=C2[SiH2]C12 | 30.3 ± 0.5 |
| FC1=C2[SiH2]C2N=N1 | 32.1 ± 0.5 |

---

| isomer | energy |
|---|---|
| O/C=C1/C=CC=[S+]1 | 0.0 |
| O=Cc1ccc[sH+]1 | 31.6 ± 0.5 |
| O/C=C\C1=[S+]C=C1 | 42.6 ± 0.6 |
| C=C1C=C(C=[OH+])S1 | 44.6 ± 0.5 |

---

| isomer | energy |
|---|---|
| OB(O)CC(O)=[OH+] | 0.0 |
| C=C(O)[OH+]B(O)O | 25.5 ± 0.5 |
| OC1=[O+][B-](O)([OH2+])C1 | 25.7 ± 0.5 |
| OB(O)/C=C(/O)[OH2+] | 39.2 ± 0.5 |